Calculated relative energies of isomers, kJ/mol (electronic energies, gas phase; best shapes found; ±3 kJ/mol)

| isomer | energy |
|---|---|
| C/C(O)=C(/CF)C(=O)O | 0 |
| C=C(O)C(CF)=C(O)O | 91 |
| OC1=C(CF)C(O)(O)C1 | 147 |

| isomer | energy |
|---|---|
| C/C=C1\C(=O)C=CNC1O | 0 |
| OC1NC=CC2=C1CCO2 | 11 |
| C/C=C(/C=O)C(=O)/C=C\N | 12 |
| C/C=C(/C=O)C(=O)CC=N | 54 |
| CC[C@]12C(=O)C=CN1[C@@H]2O | 68 |
| CC[C@]12C(=O)C=CN1[C@H]2O | 82 |
| C[C@H]1/C(=C\O)C(=O)[C@@H]1C=N | 91 |

| isomer | energy |
|---|---|
| N#CC1=C(Cl)CCS1 | 0 |
| C/C=C(/Cl)C(=S)C#N | 84 |
| C=CC(Cl)C(=S)C#N | 97 |
| N=C=C1SCC=C1Cl | 102 |
| N#CC(=S)C1(Cl)CC1 | 113 |

| isomer | energy |
|---|---|
| CC(C)(O)C1(C)CCCCO1 | 0 |
| CC(CCCC=O)C(C)(C)O | 27 |
| C/C(=C\CCCO)C(C)(C)O | 63 |